Calculated reaction path (gas phase, no zero-point energy; machine-learned potential, ±0.6 kcal/mol)

OCO/N=N/C#CF → C=O.O=NNC#CF (loss of formaldehyde)

11
reactant, positions in Å
O -0.809 1.240 1.665
C 0.548 1.089 1.476
O 0.986 1.465 0.153
N 0.673 0.624 -0.858
N -0.057 -0.328 -0.497
C -0.350 -1.179 -1.521
C -0.704 -2.022 -2.292
F -1.049 -2.889 -3.163
H -1.240 0.500 1.230
H 1.060 1.802 2.110
H 0.889 0.071 1.660

11
transition state, 28 kcal/mol above the reactant
O -0.733 0.942 1.497
C 0.506 1.099 1.711
O 1.326 1.276 0.080
N 0.871 0.536 -0.838
N -0.073 -0.278 -0.455
C -0.591 -1.077 -1.422
C -1.107 -1.834 -2.189
F -1.638 -2.629 -3.033
H -0.603 0.058 0.551
H 0.854 2.046 2.119
H 1.134 0.233 1.943

11
product, +9 kcal/mol relative to the reactant
O -0.694 0.801 1.742
C 0.219 1.372 2.296
O 1.936 0.687 -0.367
N 1.368 -0.031 -1.168
N 0.104 -0.315 -0.809
C -0.646 -1.112 -1.603
C -1.324 -1.818 -2.286
F -2.048 -2.567 -3.026
H -0.248 0.077 0.072
H 0.077 1.818 3.289
H 1.204 1.460 1.822

Changing bonds at start, saddle and product (Å; atoms numbered as listed): O1–H9 0.96, 1.30, 1.87; C2–O3 1.44, 1.83, 3.24; N5–H9 2.25, 1.19, 1.03